Calculated relative energies of isomers, eV (gas phase, electronic energies; best shapes found; ±0.03 eV)

| isomer | energy |
|---|---|
| NC(=O)OC(=P)C(=O)O | 0.00 |
| NC(=O)OC1=[PH]2OC12O | 0.63 |
| [NH2+]=C1O[P-]C(C(=O)O)O1 | 0.68 |
| N=C(O)OC1=[PH]2OC12O | 1.51 |

| isomer | energy |
|---|---|
| O=C1C/C1=C1/CS1 | 0.00 |
| S=C1COC2=C1C2 | 1.07 |
| SC1=C2C=C2OC1 | 1.69 |

| isomer | energy |
|---|---|
| F[C@@H]1OCCC[C@H]1Br | 0.00 |
| F[C@@H](Br)[C@@H]1CCCO1 | 0.49 |
| OCCC/C(Br)=C/F | 1.07 |

| isomer | energy |
|---|---|
| CC1C=C(/C=C/C[SiH3])S1 | 0.00 |
| C/C=C/C(C=C=S)C[SiH3] | 0.39 |
| C[C@@H]1SC2=C[C@H](C[SiH3])[C@H]21 | 1.47 |

| isomer | energy |
|---|---|
| C[C@@]1(F)OCC[C@@H]1F | 0.00 |
| C[C@@]1(F)OC[C@@H]1CF | 0.80 |
| C=C(F)C(CO)CF | 0.96 |

| isomer | energy |
|---|---|
| C=C(OC)C(C)/C(=N\C)OC | 0.00 |
| C=N[C@@]1(OC)C[C@H](OC)[C@H]1C | 0.63 |
| C=N[C@@]1(OC)[C@@H](C)[C@]1(C)OC | 0.98 |